Computed reactions, easiest found (gas phase, electronic energies; reactants and products apart; closed-shell steps only; machine-learned potential)

O[C@@]12CCC[C@@H]1CC2
→ C=C.OC1=CCCC1: Ea = 68.0 ± 2.0 kcal/mol, reaction energy +21.6 ± 0.3 kcal/mol  (retro-[2+2] cycloaddition)
→ O=C1CCCCCC1: Ea = 70.3 ± 0.3 kcal/mol, reaction energy -16.0 ± 0.3 kcal/mol
→ CCC1CCCC1=O: Ea = 76.4 ± 0.3 kcal/mol, reaction energy -17.2 ± 0.3 kcal/mol
→ C1CC2=C(C1)CC2.O: Ea = 82.1 ± 0.3 kcal/mol, reaction energy +29.4 ± 0.3 kcal/mol  (loss of water)
→ CCCC1CCC1=O: Ea = 83.7 ± 0.4 kcal/mol, reaction energy +3.0 ± 0.3 kcal/mol
→ CCC1(O)C=CCC1: Ea = 100.8 ± 0.3 kcal/mol, reaction energy -4.0 ± 0.3 kcal/mol

COCOCc1ccc(Cl)cc1
→ C=C1C=CC(Cl)=CC1.COC=O: Ea = 60.8 ± 0.8 kcal/mol, reaction energy +19.3 ± 0.8 kcal/mol
→ COC=O.Cc1ccc(Cl)cc1: Ea = 77.5 ± 2.2 kcal/mol, reaction energy -12.6 ± 0.8 kcal/mol
→ C=O.COCc1ccc(Cl)cc1: Ea = 81.3 ± 0.8 kcal/mol, reaction energy +17.2 ± 0.8 kcal/mol  (loss of formaldehyde)
→ C.O=COCc1ccc(Cl)cc1: Ea = 90.4 ± 2.2 kcal/mol, reaction energy -15.8 ± 0.8 kcal/mol  (loss of methane)

C=CCCOCOCS
→ C=CCCOCO.C=S: Ea = 41.2 ± 0.6 kcal/mol, reaction energy +16.8 ± 0.6 kcal/mol
→ C=CC=C.OCOCS: Ea = 67.7 ± 0.6 kcal/mol, reaction energy +9.0 ± 0.6 kcal/mol  (loss of butadiene)
→ C=CCCOC.O=CS: Ea = 72.0 ± 0.6 kcal/mol, reaction energy +3.4 ± 0.6 kcal/mol

C[C@@H]1C[C@H]1C.N#CCP
→ CCC(C)CPCC#N: Ea = 69.4 ± 2.1 kcal/mol, reaction energy -32.9 ± 0.6 kcal/mol